Computed reactant, transition state and product (gas phase, electronic energies; ±0.3 kcal/mol)

C=CO[C@]1(C)C[C@@H]1C → CC1=CC1C.CC=O (loss of acetaldehyde)

Reactant (Å):
C 1.85 0.79 1.67
C 1.99 0.62 0.35
O 1.03 0.37 -0.57
C -0.31 0.34 -0.13
C -0.91 1.70 0.08
C -0.72 -0.83 0.72
C -1.13 -0.75 -0.74
C -0.55 -1.71 -1.74
H 2.74 0.97 2.25
H 0.90 0.76 2.17
H 2.96 0.65 -0.13
H -1.95 1.60 0.38
H -0.38 2.26 0.85
H -0.86 2.27 -0.85
H -1.45 -0.67 1.49
H 0.06 -1.55 0.95
H -2.17 -0.47 -0.91
H -1.08 -2.66 -1.71
H 0.50 -1.90 -1.52
H -0.61 -1.31 -2.75

Transition state (Å), 63.1 kcal/mol above it:
C 1.80 -0.06 1.49
C 1.91 0.47 0.19
O 1.09 1.32 -0.25
C -0.85 0.58 -0.04
C -1.46 1.91 -0.21
C -0.79 -0.45 0.86
C -1.06 -0.78 -0.60
C -0.06 -1.55 -1.44
H 2.51 -0.81 1.81
H 1.42 0.60 2.27
H 2.58 -0.03 -0.52
H -2.54 1.77 -0.32
H -1.27 2.54 0.65
H -1.09 2.40 -1.11
H -1.34 -0.61 1.77
H 0.56 -0.58 1.19
H -2.09 -0.98 -0.89
H -0.27 -2.62 -1.38
H 0.96 -1.39 -1.10
H -0.12 -1.24 -2.48

Product (Å), at +27.5 kcal/mol:
C 2.13 0.15 1.63
C 2.17 0.72 0.25
O 1.82 1.84 -0.04
C -1.44 0.35 -0.03
C -1.41 1.80 -0.30
C -1.39 -0.66 0.77
C -1.61 -1.00 -0.68
C -0.51 -1.61 -1.52
H 3.14 -0.13 1.94
H 1.71 0.87 2.33
H 2.56 0.04 -0.53
H -2.36 2.12 -0.74
H -1.23 2.37 0.61
H -0.62 2.04 -1.01
H -1.29 -1.05 1.77
H 1.53 -0.76 1.63
H -2.61 -1.29 -0.98
H -0.52 -2.70 -1.45
H 0.47 -1.26 -1.20
H -0.63 -1.35 -2.58

Changing bonds at start, saddle and product (Å; atoms numbered as listed): O3-C4 1.41, 2.08, 3.59; C6-H16 1.08, 1.39, 3.04; C1-H16 3.03, 1.38, 1.09